Calculated relative energies of isomers, kcal/mol (gas phase, electronic energies; best shapes found; ±0.5 kcal/mol)

isomer,energy
N#C/C=C\C1CC1,0.0
C1=CC=CCCN=1,22.5
C1=CC2CCN=C12,24.7
C=C/C=C\C1=NC1,31.6
C1=NC2=CC2CC1,42.2

---

isomer,energy
C=CCC(C=N)CCl,0.0
C=CC/N=C/CCCl,5.2
C=CCN/C=C/CCl,7.0